Calculated reactions, lowest barriers found (electronic energies, gas phase; reactants and products apart; closed-shell steps only; from a machine-learned potential)

Reactions of C=NC#CCl

| product | reaction energy (eV) | barrier (eV) | kind |
|---|---|---|---|
| N=CC#CCl | -0.44 ± 0.02 | 5.85 ± 0.02 |  |


Reactions of O=C(C(=O)C(F)F)c1cccs1

| product | reaction energy (eV) | barrier (eV) | kind |
|---|---|---|---|
| O=C(C1=[S+]C=CC1)C([O-])=C(F)F | 2.60 ± 0.09 | 3.25 ± 0.09 | [1,5] hydrogen shift |
| O=C(C=C=CC=S)C(=O)C(F)F | 2.16 ± 0.04 | 4.66 ± 0.04 |  |
| C=C=CC(=S)C(=O)C(=O)C(F)F | 2.31 ± 0.04 | 4.85 ± 0.04 |  |
| O=C(/C(O)=C1/C=C=CS1)C(F)F | 2.91 ± 0.09 | 6.04 ± 0.04 | [1,5] hydrogen shift |


Reactions of O=C=CCBr.O=[O+][O-]

| product | reaction energy (eV) | barrier (eV) | kind |
|---|---|---|---|
| O=C1OOOC1CBr | -3.00 ± 0.03 | 0.33 ± 0.03 | [3+2] cycloaddition |
| O=C=CC(Br)OOO | -1.94 ± 0.02 | 0.84 ± 0.09 | addition |


Reactions of C[C@H]1C=N[C@@H](C)OC1

| product | reaction energy (eV) | barrier (eV) | kind |
|---|---|---|---|
| C=C/N=C\C(C)CO | 0.85 ± 0.02 | 2.90 ± 0.02 |  |
| C/C=N/C=C(/C)CO | 0.44 ± 0.02 | 3.07 ± 0.03 |  |
| C/C=N/CC(C)C=O | 0.22 ± 0.02 | 3.09 ± 0.02 |  |
| C=COCC(C)C=N | 0.84 ± 0.02 | 3.19 ± 0.02 |  |


Reactions of CC#CC(C)=C=O.NN

| product | reaction energy (eV) | barrier (eV) | kind |
|---|---|---|---|
| CC(=C=O)/[C-]=C(/C)[NH2+]N | 1.29 ± 0.03 | 1.34 ± 0.03 | addition |


Reactions of C=C(C)/C=C(/C)C(=O)CC

| product | reaction energy (eV) | barrier (eV) | kind |
|---|---|---|---|
| CCC(=O)C1(C)C=C(C)C1 | 0.26 ± 0.02 | 1.71 ± 0.02 | ring closure (ring of 4) |
| CCC1=C(C)[C@H]2C[C@@]2(C)O1 | 0.22 ± 0.02 | 2.12 ± 0.09 |  |


Reactions of O=C(F)C(=O)C1CO1

| product | reaction energy (eV) | barrier (eV) | kind |
|---|---|---|---|
| O=C(F)C1CO1.[C-]#[O+] | -0.15 ± 0.02 | 1.80 ± 0.02 | loss of carbon monoxide |
| O=C(F)C1=COCO1 | -0.51 ± 0.03 | 2.07 ± 0.02 | [1,3] shift of a group |
| CC(=O)C(=O)C(=O)F | -1.03 ± 0.02 | 2.71 ± 0.09 |  |
| O=C=CCOC(=O)F | -1.03 ± 0.02 | 2.74 ± 0.09 |  |
| C=COC(=O)C(=O)F | -0.90 ± 0.02 | 2.75 ± 0.09 |  |
| O=C(F)/C(O)=C1/CO1 | 0.43 ± 0.02 | 3.31 ± 0.02 | [1,3] hydrogen shift |


Reactions of C[C@H]1[C@H]2CC=NO[C@]1(F)C2

| product | reaction energy (eV) | barrier (eV) | kind |
|---|---|---|---|
| C[C@@H]1C(F)=C[C@@H]1CCN=O | 1.32 ± 0.03 | 3.00 ± 0.03 |  |
| C[C@@H]1C(F)=C[C@@H]1C/C=N\O | 0.62 ± 0.03 | 3.39 ± 0.03 |  |
| CC1=C2CC1CC=NO2.F | 2.01 ± 0.03 | 3.51 ± 0.03 | loss of hydrogen fluoride |
| C[C@@H]1[C@@H](F)C[C@@H]1/C=C\N=O | 1.01 ± 0.03 | 4.00 ± 0.03 |  |